Substituent effects on [R]CC(O)OC (loss of methanol), computed (gas phase, no zero-point energy; products apart; lowest routes found; from a machine-learned potential, ±0.5 kcal/mol)

R = 4-methoxyphenyl: COc1ccc(CC(O)OC)cc1 → CO.COc1ccc(CC=O)cc1

| R | barrier relative to R = H (kcal/mol) | reaction energy (kcal/mol) |
|---|---|---|
| dihydroxyboryl | -2 | 11 |
| trimethylsilyl | -1 | 12 |
| 4-methylphenyl | -1 | 15 |
| tert-butyl | -1 | 14 |
| trifluoromethyl | -1 | 16 |
| 4-fluorophenyl | -1 | 16 |
| nitro | -1 | 18 |
| mercapto | -1 | 16 |
| silyl | 0 | 14 |
| chloro | 0 | 17 |
| trifluoromethoxy | 0 | 17 |
| aminomethyl | 0 | 14 |
| cyano | 0 | 18 |
| fluoro | 0 | 17 |
| methyl | 0 | 14 |
| ethyl | 0 | 14 |
| dimethylphosphino | 0 | 14 |
| methoxymethyl | 0 | 15 |
| 4-chlorophenyl | 0 | 16 |
| cyclobutyl | 0 | 14 |
| methylthio | 0 | 14 |
| 2-thienyl | 0 | 17 |
| isopropyl | 0 | 14 |
| 2-hydroxyethyl | 0 | 13 |
| H | 0 | 15 |
| methoxy | 0 | 17 |
| 2-furyl | 0 | 16 |
| chloromethyl | 0 | 16 |
| allyl | 1 | 15 |
| fluoromethyl | 1 | 15 |
| 4-cyanophenyl | 1 | 17 |
| carbamoyl | 1 | 18 |
| cyclopropyl | 1 | 16 |
| propynyl | 1 | 15 |
| bromo | 1 | 16 |
| hydroxymethyl | 1 | 15 |
| vinyl | 1 | 17 |
| carboxy | 1 | 19 |
| cyanomethyl | 1 | 16 |
| hydroxy | 1 | 16 |
| dimethylamino | 1 | 16 |
| 2-oxopropyl | 1 | 15 |
| 4-methoxyphenyl | 1 | 16 |
| 4-aminophenyl | 1 | 16 |
| difluoromethyl | 1 | 17 |
| carboxymethyl | 2 | 16 |
| isopropenyl | 2 | 16 |
| ethynyl | 2 | 17 |
| acetoxy | 2 | 18 |
| acetyl | 2 | 19 |
| propargyl | 2 | 15 |
| oxiranyl | 2 | 18 |
| formyl | 2 | 18 |
| 4-pyridyl | 2 | 17 |
| methylsulfinyl | 2 | 19 |
| amino | 2 | 18 |
| methylsulfonyl | 3 | 20 |
| methoxycarbonyl | 4 | 19 |
| acetamido | 5 | 17 |
(R = H: 46 kcal/mol)